Computed reactant, transition state and product (electronic energies, gas phase; machine-learned potential, ±0.7 kcal/mol)

C=NC1(S)NO1 → C=NC(=O)NS

Start (Å)
C -0.93 -1.10 -0.96
N -0.15 -1.07 0.04
C 0.29 0.22 0.45
S -0.25 0.53 2.12
N 1.59 0.66 0.06
O 0.29 1.27 -0.45
H -1.28 -2.06 -1.31
H -1.25 -0.20 -1.49
H 0.35 1.73 2.17
H 1.87 0.06 -0.72

Saddle point (Å), 33 kcal/mol above the start
C -1.03 -1.00 -1.09
N -0.16 -0.96 -0.16
C 0.31 0.37 0.18
S 0.02 0.44 2.07
N 1.69 0.52 0.32
O -0.05 1.41 -0.52
H -1.41 -1.97 -1.39
H -1.41 -0.11 -1.58
H 0.44 1.71 2.09
H 2.14 -0.34 -0.03

Product (Å), -58 kcal/mol from the start
C -0.79 -0.83 -1.78
N -0.02 -0.92 -0.78
C -0.10 0.22 0.11
S 0.82 1.02 2.51
N 0.70 -0.02 1.19
O -0.75 1.22 -0.07
H -0.80 -1.64 -2.51
H -1.45 0.03 -1.93
H 1.72 1.87 2.00
H 1.22 -0.88 1.18

Bond lengths, start to saddle to product (Å; atoms in order): C3-S4 1.78, 1.91, 2.69; N5-O6 1.53, 2.13, 2.28; S4-N5 2.77, 2.42, 1.68


C=CC1CC(CO)=C1CS → C=C/C=C(\CS)C(=C)CO (ring opening)

Start (Å)
C -1.88 -1.27 -2.38
C -0.79 -1.08 -1.63
C -0.81 -0.76 -0.17
C 0.25 -1.50 0.71
C 0.84 -0.13 0.98
C 2.01 0.31 1.78
O 3.21 -0.35 1.39
C -0.07 0.51 0.22
C -0.33 1.92 -0.14
S -1.82 2.47 0.75
H -1.80 -1.49 -3.43
H -2.87 -1.22 -1.95
H 0.19 -1.13 -2.09
H -1.83 -0.82 0.22
H 0.89 -2.19 0.15
H -0.16 -2.02 1.57
H 1.86 0.05 2.83
H 2.11 1.40 1.72
H 3.33 -0.20 0.45
H 0.51 2.56 0.12
H -0.52 2.00 -1.21
H -2.01 3.61 0.07

Saddle point (Å), 31 kcal/mol above the start
C -2.37 -1.47 -2.17
C -1.33 -0.72 -1.79
C -0.89 -0.59 -0.42
C 0.66 -1.64 0.66
C 0.84 -0.25 0.95
C 1.62 0.32 2.08
O 2.96 -0.18 2.16
C 0.06 0.40 0.03
C 0.13 1.81 -0.45
S -1.23 2.76 0.32
H -2.65 -1.56 -3.21
H -2.96 -2.02 -1.44
H -0.75 -0.20 -2.55
H -1.55 -1.01 0.33
H 0.95 -2.01 -0.31
H 0.62 -2.39 1.45
H 1.16 0.03 3.03
H 1.61 1.41 2.03
H 3.35 -0.08 1.29
H 1.08 2.27 -0.17
H 0.02 1.85 -1.53
H -0.99 3.93 -0.30

Product (Å), -8 kcal/mol from the start
C -3.00 -0.99 -1.98
C -1.94 -0.25 -1.63
C -1.00 -0.66 -0.60
C 1.46 -1.75 0.78
C 0.97 -0.51 0.85
C 1.29 0.40 2.01
O 2.29 -0.09 2.88
C 0.09 0.03 -0.20
C 0.44 1.37 -0.79
S -0.58 2.67 -0.01
H -3.69 -0.66 -2.73
H -3.19 -1.94 -1.50
H -1.79 0.71 -2.11
H -1.21 -1.61 -0.11
H 1.24 -2.38 -0.07
H 2.07 -2.16 1.57
H 0.40 0.53 2.62
H 1.55 1.40 1.64
H 3.11 -0.15 2.38
H 1.49 1.59 -0.62
H 0.26 1.38 -1.87
H 0.06 3.72 -0.54

Changing bonds at start, saddle and product (Å; atoms numbered as listed): C3-C4 1.57, 2.16, 3.02